Computed reactions, easiest found (gas phase, no zero-point energy; relative to the pair in contact; products in contact)

C=NCF.[NH4+]

| product | barrier (kJ/mol) | reaction energy (kJ/mol) |
|---|---|---|
| C=[NH+]CF.N | 3 ± 1 | -5 ± 1 |
| C=[N+]=C.F.N | 61 ± 2 | +49 ± 2 |

C=C(C)C1=CC(=O)NC1=O.C=[N+]([O-])[O-]

| product | barrier (kJ/mol) | reaction energy (kJ/mol) |
|---|---|---|
| C=C(C)C1(C[N+](=O)[O-])C=C([O-])NC1=O | 18 ± 4 | -52 ± 4 |
| C=[N+]([O-])OC/C(C)=C1/C=C([O-])NC1=O | 24 ± 4 | -4 ± 4 |
| C=C(C)C1=C([O-])NC(=O)C1O[N+](=C)[O-] | 29 ± 4 | +4 ± 4 |
| C=[N+]([O-])OC/C(C)=C1\C=C([O-])NC1=O | 36 ± 4 | +6 ± 4 |

C/N=C/C(F)(F)F.[F-]

| product | barrier (kJ/mol) | reaction energy (kJ/mol) |
|---|---|---|
| F.[CH2-]/N=C/C(F)(F)F | 7 ± 2 | -1 ± 2 |